Lowest calculated barriers found (gas phase, no zero-point energy; relative to separate molecules; products apart, ions in contact; closed-shell steps only)

Reactant: CN(C)C1=CCCCC1
Product: C=C.C=CC(=C)N(C)C
Reaction energy: +1.99 ± 0.03 eV
Barrier: 3.04 ± 0.03 eV

Reactant: CN(C)C1=CCCCC1
Product: C=CCC(C=C)N(C)C
Reaction energy: +1.25 ± 0.03 eV
Barrier: 3.91 ± 0.03 eV

Reactant: CN(C)C1=CCCCC1
Product: CN(C)[C@@H]1C[C@@H]2CC[C@@H]21
Reaction energy: +1.43 ± 0.03 eV
Barrier: 3.97 ± 0.09 eV

* * *

Reactant: C1PC2SN2S1.C=C1CCN=N1
Product: C[C@@]1(P2CSN3S[C@H]32)CCN=N1
Reaction energy: -1.43 ± 0.04 eV
Barrier: 0.98 ± 0.09 eV

* * *

Reactant: C[C@@]1(O)CC[C@](N)(Br)/C1=N/N
Product: Br.CC1(O)CCC(=N)/C1=N/N
Reaction energy: +0.85 ± 0.03 eV
Barrier: 0.61 ± 0.03 eV

Reactant: C[C@@]1(O)CC[C@](N)(Br)/C1=N/N
Product: CC1=CCC(N)(Br)/C1=N/N.O
Reaction energy: +0.64 ± 0.03 eV
Barrier: 3.20 ± 0.03 eV

Reactant: C[C@@]1(O)CC[C@](N)(Br)/C1=N/N
Product: C.N=NC1=C(O)CCC1(N)Br
Reaction energy: +0.96 ± 0.03 eV
Barrier: 3.21 ± 0.03 eV

Reactant: C[C@@]1(O)CC[C@](N)(Br)/C1=N/N
Product: C.N/N=C1\C(=O)CCC1(N)Br
Reaction energy: +0.32 ± 0.03 eV
Barrier: 3.79 ± 0.04 eV

* * *

Reactant: CC(Cl)OC#CF
Product: C=CCl.O=C=CF
Reaction energy: -0.66 ± 0.02 eV
Barrier: 1.55 ± 0.02 eV

Reactant: CC(Cl)OC#CF
Product: C=COC#CF.Cl
Reaction energy: +0.90 ± 0.02 eV
Barrier: 2.35 ± 0.02 eV

* * *

Reactant: COC(=N)[C@@H]1C[C@H](P)N1
Product: COC(=N)C(N)CC=P
Reaction energy: -0.33 ± 0.03 eV
Barrier: 1.92 ± 0.03 eV

Reactant: COC(=N)[C@@H]1C[C@H](P)N1
Product: COC(=N)C1CC=N1.P
Reaction energy: +0.93 ± 0.03 eV
Barrier: 2.62 ± 0.03 eV

Reactant: COC(=N)[C@@H]1C[C@H](P)N1
Product: CO.N=C1P[C@H]2C[C@@H]1N2
Reaction energy: +0.91 ± 0.03 eV
Barrier: 3.34 ± 0.03 eV

* * *

Reactant: CC(=C=O)C1(Cl)CC1
Product: CC1=C(Cl)CCC1=O
Reaction energy: -1.71 ± 0.02 eV
Barrier: 1.87 ± 0.03 eV

Reactant: CC(=C=O)C1(Cl)CC1
Product: C=C(CCl)C(C)=C=O
Reaction energy: -0.43 ± 0.02 eV
Barrier: 2.43 ± 0.03 eV

Reactant: CC(=C=O)C1(Cl)CC1
Product: CC1=C(Cl)CC1.[C-]#[O+]
Reaction energy: -0.12 ± 0.02 eV
Barrier: 2.92 ± 0.03 eV

* * *

Reactant: C[C@@H]1N=C(Br)[C@H]1CF
Product: C/C=N/C(Br)=C/CF
Reaction energy: -0.04 ± 0.02 eV
Barrier: 1.47 ± 0.02 eV

Reactant: C[C@@H]1N=C(Br)[C@H]1CF
Product: C/C=C/CF.N#CBr
Reaction energy: +0.55 ± 0.02 eV
Barrier: 2.56 ± 0.03 eV

Reactant: C[C@@H]1N=C(Br)[C@H]1CF
Product: C=C1C(Br)=NC1C.F
Reaction energy: +0.55 ± 0.02 eV
Barrier: 2.79 ± 0.02 eV

Reactant: C[C@@H]1N=C(Br)[C@H]1CF
Product: CC(/C=C/F)/N=C/Br
Reaction energy: +0.06 ± 0.02 eV
Barrier: 2.94 ± 0.09 eV

Reactant: C[C@@H]1N=C(Br)[C@H]1CF
Product: C[C@@H]1N=C(Br)C[C@H]1F
Reaction energy: -1.06 ± 0.02 eV
Barrier: 3.51 ± 0.02 eV

Reactant: C[C@@H]1N=C(Br)[C@H]1CF
Product: C[C@H]1C[C@H](F)C(Br)=N1
Reaction energy: -0.93 ± 0.02 eV
Barrier: 3.60 ± 0.03 eV

* * *

Reactant: C1=C[C@H]2S[C@@H]12.CC(=N)CCF
Product: C=C(CCF)N[C@@H]1C[C@H]2S[C@@H]12
Reaction energy: -1.34 ± 0.03 eV
Barrier: 1.42 ± 0.04 eV

* * *

Reactant: Cl[C@@]12CC[C@@H]1N2
Product: ClC1=[NH+][CH-]CC1
Reaction energy: +0.05 ± 0.02 eV
Barrier: 1.67 ± 0.09 eV

Reactant: Cl[C@@]12CC[C@@H]1N2
Product: C=CNC(=C)Cl
Reaction energy: -0.73 ± 0.02 eV
Barrier: 2.19 ± 0.02 eV

Reactant: Cl[C@@]12CC[C@@H]1N2
Product: N=C1CCC1Cl
Reaction energy: -0.89 ± 0.02 eV
Barrier: 2.36 ± 0.09 eV

Reactant: Cl[C@@]12CC[C@@H]1N2
Product: ClC1=NCCC1
Reaction energy: -1.68 ± 0.02 eV
Barrier: 2.59 ± 0.02 eV

Reactant: Cl[C@@]12CC[C@@H]1N2
Product: CCC1(Cl)C=N1
Reaction energy: -0.06 ± 0.02 eV
Barrier: 2.98 ± 0.09 eV

* * *

Reactant: C=N[C@@](C)(CCO)[C@@H]1C[C@@H]1C
Product: C=NC(C)(C=C(C)C)CCO
Reaction energy: -0.34 ± 0.03 eV
Barrier: 3.19 ± 0.09 eV

Reactant: C=N[C@@](C)(CCO)[C@@H]1C[C@@H]1C
Product: C=NC(C)(C)[C@@H]1C[C@@H]1C.C=O
Reaction energy: +0.83 ± 0.03 eV
Barrier: 4.24 ± 0.03 eV

* * *

Reactant: C=CC1NO1.N/C=C(/F)CO
Product: C[C@@H]([C@@H]1NO1)[C@@](F)(C=N)CO
Reaction energy: -1.36 ± 0.03 eV
Barrier: 1.36 ± 0.03 eV

* * *

Reactant: COC1(Br)CCCO1
Product: COC(=O)CCCBr
Reaction energy: -0.70 ± 0.03 eV
Barrier: 2.04 ± 0.03 eV

Reactant: COC1(Br)CCCO1
Product: CBr.O=C1CCCO1
Reaction energy: -0.30 ± 0.03 eV
Barrier: 2.36 ± 0.03 eV

Reactant: COC1(Br)CCCO1
Product: CO[C@@H]1OCC[C@@H]1Br
Reaction energy: +0.27 ± 0.02 eV
Barrier: 2.58 ± 0.03 eV

Reactant: COC1(Br)CCCO1
Product: BrC1=CCCO1.CO
Reaction energy: +1.32 ± 0.03 eV
Barrier: 3.34 ± 0.03 eV

Reactant: COC1(Br)CCCO1
Product: C=CCC(O)(Br)OC
Reaction energy: +0.50 ± 0.02 eV
Barrier: 3.77 ± 0.02 eV

Reactant: COC1(Br)CCCO1
Product: COC1=CCC[OH+]1.[Br-]
Reaction energy: +2.78 ± 0.03 eV
Barrier: 3.94 ± 0.02 eV

Reactant: COC1(Br)CCCO1
Product: COC(Br)CCC=O
Reaction energy: +0.29 ± 0.02 eV
Barrier: 4.22 ± 0.09 eV